Computed reactions and their energies (electronic energies, gas phase; relative to separate molecules; ±0.7 kcal/mol)

reaction, reaction energy (kcal/mol)
N=C(F)N=C=S.N[C@H]1C[C@@H]2CN21>>N/C(F)=N\C(=S)[C@H]1[C@H](N)N2C[C@@H]12,-22
N=C(F)N=C=S.N[C@H]1C[C@@H]2CN21>>N/C(F)=N\C(=S)N[C@H]1C[C@@H]2CN21,-33
N=C(F)N=C=S.N[C@H]1C[C@@H]2CN21>>N/C(F)=N\C(=S)[C@]1(N)C[C@@H]2CN21,-22
CC1=CC(C)(C=O)NCC1>>CC1=CCN[C@@]2(C)[C@@H](O)[C@@H]12,17
CC1=CC(C)(C=O)NCC1>>CC(=C/O)/C=C(/C)CC=N,16
CC1=CC(C)(C=O)NCC1>>CC1=CCN[C@]2(C)CO[C@H]12,19
CC1=CC(C)(C=O)NCC1>>C=C(C=O)/C=C(/C)CCN,16